Isomers by computed energy, kJ/mol (gas phase, no zero-point energy; best shapes found; machine-learned potential)

c1coc(C2CCCCS2)c1  0
C=C[C@@H]1CSC[C@@]12CC=CO2  78 ± 3
C=CCCSCc1ccco1  95 ± 3
C=CC[C@@H](S)[C@H]1C=COC1=C  153 ± 3
C=CCCS/C=C\C=C/C=O  159 ± 3
C=C[C@@H]1CSC[C@@H]2C=C[C@@H]1O2  305 ± 3

C=Cc1n[nH]c(S)n1  0
C=Cc1nnc(S)[nH]1  27 ± 2
C=Cc1ncn(S)n1  59 ± 2
C=Cc1nncn1S  88 ± 2
C=CC1=NC(S)N=N1  122 ± 2
C=CC1=[N+]=NC([S-])N1  232 ± 9

C=C/C=C\C(C)=O  0
CC(=O)CC1=CC1  146 ± 1
C/C(O)=C\C1=CC1  162 ± 1
C[C@@H]1CC2=C[C@H]2O1  228 ± 1
C[C@@H]1C=C2C[C@@H]2O1  233 ± 1
C[C@@H]1C=C2C[C@H]2O1  234 ± 1

CC(C)=C(F)CN=C=O  0
C=NC(=O)C(F)=C(C)C  68 ± 3
C=N/C(O)=C(\F)C(=C)C  133 ± 3

C/C(=N/O)C(C=N)CS  0
CC1=[N+]([O-])SCCC1N  23 ± 3
C[C@@]12[C@H](N)[C@@H]1CSN2O  85 ± 3
C[C@H]1[C@H](C=[NH2+])CSN1[O-]  178 ± 9

c1csc(CSCc2ccncc2)c1  0
C1=C[C@@H]2[C@H](C=N1)[C@@H]2SCc1cccs1  157 ± 4
C1=C[C@@H]2[C@@H]3C=N[C@H]4C=C3CSC[C@]42S1  190 ± 4
C1#[N+][CH-]C=C(CSCc2cccs2)C1  348 ± 9